Loss of ethylene, calculated (gas phase, no zero-point energy; products apart; closed-shell steps only; ±3 kJ/mol)

(reaction energy, barrier; kJ/mol)
- CCS/C(O)=C(/C)CC → C=C.CCC(C)C(O)=S: +50, 173
- C=C=C(NCC)OC → C=C.C=CC(=N)OC: -32, 198
- C=CC(C)(CC)/N=N/C → C=C.C=C/C(C)=N/NC: +87, 208
- C=N/C(N)=C(\C)N(S)CC → C=C.C=NC(N)/C(C)=N/S: +83, 220
- CC[C@@H]1C(=S)[C@]1(C)F → C=C.CC1(F)C=C1S: +137, 239
- CCOC(Br)(CC)CCl → C=C.CCC(O)(Br)CCl: +79, 274
- C#CCN/C=C/CCC → C#CCNCC=C.C=C: +131, 280
- CCC1(C)COC=N1 → C=C.CC1=NCOC1: +141, 282
- CCOC1CC(=S)C1=C=O → C=C.O=C=C1C(=S)CC1O: +82, 305
- C=N/C(N)=C(\C)N(S)CC → C=C.C=N/C(N)=C(\C)NS: +97, 325
- CCN1CCOC(Br)(C=N)C1 → C=C.N=CC1(Br)CNCCO1: +114, 326
- C=CC(C)(O)CF → C=C.CC(=O)CF: +62, 366